Calculated start, saddle point and product (gas phase, no zero-point energy; from a machine-learned potential, ±1.4 kcal/mol)

N=C[C@@]1([C@@]2(CF)CS2)C=N1 → N#C/C(=C\N)C1(CF)CS1

Start (Å)
N -0.4 1.1 2.7
C -0.4 0.3 1.7
C -0.4 0.7 0.2
C 0.2 -0.3 -0.7
C 1.7 -0.4 -0.5
F 2.2 -1.5 -1.2
C -0.5 -1.6 -1.0
S -0.5 -0.4 -2.4
C -1.3 1.7 -0.3
N -0.1 2.2 -0.0
H -0.4 2.1 2.3
H -0.4 -0.8 1.9
H 2.0 -0.5 0.5
H 2.2 0.5 -0.9
H 0.0 -2.5 -1.1
H -1.5 -1.7 -0.5
H -2.3 2.0 -0.6

Saddle point (Å), 41 kcal/mol above the start
N -1.8 1.1 2.1
C -1.1 0.2 1.3
C -0.4 0.5 0.2
C 0.3 -0.4 -0.6
C 1.8 -0.3 -0.6
F 2.4 -1.3 -1.3
C -0.3 -1.8 -0.8
S -0.5 -0.7 -2.3
C -0.4 2.0 -0.0
N 0.3 2.6 -0.9
H -1.2 1.8 2.6
H -1.3 -0.8 1.6
H 2.1 -0.4 0.4
H 2.1 0.7 -1.0
H 0.4 -2.6 -1.0
H -1.2 -2.0 -0.3
H -1.1 2.5 0.7

Product (Å), -45 kcal/mol from the start
N -1.6 1.4 1.9
C -1.0 0.4 1.2
C -0.3 0.6 0.0
C 0.4 -0.5 -0.7
C 1.9 -0.4 -0.7
F 2.4 -1.5 -1.4
C -0.3 -1.8 -0.8
S -0.4 -0.9 -2.3
C -0.1 2.0 -0.5
N -0.1 3.1 -0.8
H -1.9 1.2 2.8
H -1.1 -0.6 1.6
H 2.2 -0.5 0.3
H 2.2 0.5 -1.2
H 0.4 -2.7 -0.8
H -1.2 -1.9 -0.3
H -1.5 2.4 1.6

Bond lengths, start to saddle to product (Å; atoms in order): C3–N10 1.54, 2.44, 2.59; C9–H17 1.08, 1.13, 2.50; N1–H17 3.85, 2.13, 1.01